Computed reactions and barriers (gas phase, no zero-point energy; products apart; closed-shell steps only)

C[N:1]1[C@H]2CN=[N:4][C@H:3]2[O:2]1 → C[N:1]1C([CH:3]=[O:2])CN=[N:4]1 (rearrangement): broken N1–O2, C3–N4; formed N1–N4; ΔE = -43.0 ± 0.6 kcal/mol, barrier 33.5 ± 2.1 kcal/mol

C[N:1]1[O:2][C@H]2N=NC[C@H:3]21 → C/[N:1]=[C:3]1/CN=NC1[OH:2] (rearrangement): broken N1–O2, C3–H4; formed O2–H4; ΔE = -41.7 ± 0.6 kcal/mol, barrier 97.9 ± 0.6 kcal/mol

CO[CH:1]1[CH2:2][NH:3][CH2:4]1 → CO[CH:1]=[CH2:4].[CH2:2]=[NH:3] (retro-[2+2] cycloaddition): broken C1–C2, N3–C4; ΔE = 10.1 ± 0.4 kcal/mol, barrier 61.3 ± 2.0 kcal/mol

COC1[CH2:1][NH:2][CH2:3]1 → COC([CH:1]=[NH:2])[CH3:3] (rearrangement): broken C1–H4, N2–C3; formed C3–H4; ΔE = -16.6 ± 0.4 kcal/mol, barrier 71.2 ± 2.1 kcal/mol

C1N[CH2:3][CH:2]1O[CH3:1] → C(N[CH3:3])[CH-:2][O+]=[CH2:1] (rearrangement): broken C1–H4, C2–C3; formed C3–H4; ΔE = 43.3 ± 0.4 kcal/mol, barrier 87.7 ± 0.4 kcal/mol

C[O:1][CH:2]1CN[CH2:3]1 → C[O:1][CH:3]1NC[CH2:2]1 (rearrangement): broken O1–C2, C3–H4; formed O1–C3, C2–H4; ΔE = -5.9 ± 0.4 kcal/mol, barrier 100.6 ± 0.4 kcal/mol

C/C(N=C=O)=[C:2](\[CH2:1]C)[Cl:3] → CC(N=C=O)=[C:2]=[CH:1]C.[ClH:3] (loss of hydrogen chloride): broken C1–H4, C2–Cl3; formed Cl3–H4; ΔE = 32.2 ± 0.6 kcal/mol, barrier 72.0 ± 0.6 kcal/mol

CC/C(Cl)=[C:1](\[CH3:2])[N:3]=C=[O:4] → C(#[N:3])[OH:4].CCC(Cl)=[C:1]=[CH2:2] (fragmentation): broken C1–N3, C2–H5; formed O4–H5; ΔE = 59.5 ± 0.6 kcal/mol, barrier 83.0 ± 0.6 kcal/mol

C/C(N=[C:3]=O)=[C:2](/Cl)C[CH3:1] → C/C(=N/[CH:3]=O)[C:2]1(Cl)C[CH2:1]1 (rearrangement): broken C1–H4; formed C1–C2, C3–H4; ΔE = 27.4 ± 0.6 kcal/mol, barrier 86.5 ± 0.6 kcal/mol

CC/C(Cl)=[C:1](\[CH3:2])[N:3]=C=O → CCC(Cl)=[C:1]=[CH2:2].O=C=[NH:3] (loss of isocyanic acid): broken C1–N3, C2–H4; formed N3–H4; ΔE = 34.8 ± 0.6 kcal/mol, barrier 91.1 ± 0.6 kcal/mol

CC/C(Cl)=[C:1](/N=[C:3]=O)[CH3:2] → CCC(Cl)=[C:1]=N[C:3](=O)[CH3:2] ([1,3] shift of a group): broken C1–C2; formed C2–C3; ΔE = 26.2 ± 0.6 kcal/mol, barrier 101.0 ± 0.6 kcal/mol